Computed barriers and reaction energies (electronic energies, gas phase; reactants and products apart; closed-shell steps only; machine-learned potential)

C/N=C\[C:1]#[N:2].[NH3:3]>>C/N=C\[C:1](=[NH:2])[NH2:3]
broken N3–H4; formed C1–N3, N2–H4
ΔE = -8.9 ± 0.4 kcal/mol, barrier 55.8 ± 0.4 kcal/mol

C/N=[CH:1]\C#[N:2].N>>CN=[C:1]=C=[NH:2].N
broken C1–H3; formed N2–H3
ΔE = 42.9 ± 0.4 kcal/mol, barrier 56.9 ± 0.4 kcal/mol

C/[N:1]=C\C#[N:2].[NH3:3]>>C[N:1](C=C=[NH:2])[NH2:3]
broken N3–H4; formed N1–N3, N2–H4
ΔE = 36.7 ± 0.4 kcal/mol, barrier 70.6 ± 0.5 kcal/mol

C/[N:2]=[CH:1]/c1ccccc1.[NH3:3]>>C[NH:2][CH:1](c1ccccc1)[NH2:3]
broken N3–H4; formed C1–N3, N2–H4
ΔE = -6.6 ± 0.7 kcal/mol, barrier 52.0 ± 0.7 kcal/mol

C/N=C/c1ccc[cH:1][cH:2]1.[NH3:3]>>C/N=C/C1=CC=C[CH2:1][CH:2]1[NH2:3]
broken N3–H4; formed C1–H4, C2–N3
ΔE = 15.8 ± 0.7 kcal/mol, barrier 65.4 ± 0.7 kcal/mol

C/N=C/c1cc[cH:2][cH:1]c1.[NH3:3]>>C/N=C/C1=C[CH2:1][CH:2]([NH2:3])C=C1
broken N3–H4; formed C1–H4, C2–N3
ΔE = 18.8 ± 0.7 kcal/mol, barrier 69.7 ± 0.7 kcal/mol

C/N=C/c1ccc[cH:1][cH:2]1.[NH3:3]>>C/N=C/C1=CC=C[CH:1]([NH2:3])[CH2:2]1
broken N3–H4; formed C1–N3, C2–H4
ΔE = 17.7 ± 0.7 kcal/mol, barrier 71.7 ± 0.7 kcal/mol

C/N=C/C[C:1]#[N:2].c1cc[cH:4]c([NH2:3])c1>>C/N=C/C[C:1](=[NH:2])[CH:4]1C=CC=CC1=[NH:3]
broken N3–H5; formed C1–C4, N2–H5
ΔE = 19.5 ± 0.9 kcal/mol, barrier 44.0 ± 0.9 kcal/mol

C/N=C/C[C:1]#[N:2].c1cc[cH:4]c([NH2:3])c1>>C/N=C/C/[CH:1]=[N:2]/[CH:4]1C=CC=CC1=[NH:3]
broken N3–H5; formed C1–H5, N2–C4
ΔE = 28.8 ± 0.9 kcal/mol, barrier 59.4 ± 0.9 kcal/mol

C/N=C\[C:1]#[N:2].c1cc[cH:4]c([NH2:3])c1>>C/N=C\[C:1](=[NH:2])[CH:4]1C=CC=CC1=[NH:3]
broken N3–H5; formed C1–C4, N2–H5
ΔE = 21.5 ± 0.8 kcal/mol, barrier 38.4 ± 0.8 kcal/mol

N#C/[CH:1]=N\[CH3:2].Nc1ccc[cH:3][cH:4]1>>N#C[C@@H:1](N=[CH2:2])[C@@H:4]1C(N)=CC=C[CH2:3]1
broken C2–H5; formed C1–C4, H5–C3
ΔE = 8.7 ± 0.8 kcal/mol, barrier 47.1 ± 0.8 kcal/mol

N#C/[CH:1]=N\[CH3:2].Nc1ccc[cH:3][cH:4]1>>N#C[C@H:1](N=[CH2:2])[C@@H:4]1C(N)=CC=C[CH2:3]1
broken C2–H5; formed C1–C4, H5–C3
ΔE = 6.7 ± 0.8 kcal/mol, barrier 47.8 ± 0.9 kcal/mol

C/N=C\[C:1]#[N:2].c1cc[cH:4]c([NH2:3])c1>>C/N=C\[CH:1]=[N:2]\[CH:4]1C=CC=CC1=[NH:3]
broken N3–H5; formed C1–H5, N2–C4
ΔE = 27.9 ± 0.8 kcal/mol, barrier 55.9 ± 0.8 kcal/mol